Easiest reactions found, calculated (gas phase, electronic energies; products apart; closed-shell steps only)

From C=C1NCN=C1S

| product | barrier (kcal/mol) | reaction energy (kcal/mol) |
|---|---|---|
| CC1=[NH+]CN=C1[S-] | 32 ± 1 | +7 ± 1 |
| C=C1NCNC1=S | 34 ± 1 | -6 ± 1 |
| Cc1[nH]cnc1S | 72 ± 1 | -21 ± 1 |
| C=C1[N-]C[NH+]=C1S | 91 ± 1 | +36 ± 1 |

From COC(CBr)CCF

| product | barrier (kcal/mol) | reaction energy (kcal/mol) |
|---|---|---|
| Br.C=C(CCF)OC | 61 ± 1 | +13 ± 1 |
| C=CC(CBr)OC.F | 62 ± 1 | +12 ± 1 |
| CO.FC/C=C/CBr | 67 ± 1 | +17 ± 1 |
| C.O=C(CBr)CCF | 89 ± 2 | -4 ± 1 |
| CBr.CO/C=C\CF | 103 ± 1 | +23 ± 1 |